Loss of ethanol, calculated reaction energy and barrier (electronic energies, gas phase; products apart; closed-shell steps only; machine-learned potential)

reaction energy, barrier in eV
C/C=N\COC(N)OCC | C/C=N\COC=N.CCO | 0.51 ± 0.03 | 2.31 ± 0.03
CCO[C@]1(C)N[C@H]1N | CC1=NC1N.CCO | 0.92 ± 0.02 | 2.67 ± 0.03
CCOC(=N)N1CBN(C)S1 | CCO.CN1BCN(C#N)S1 | 1.00 ± 0.03 | 3.01 ± 0.03
CCO[C@]1(C)N[C@H]1N | CC(=N)[C]N.CCO | 1.37 ± 0.02 | 3.60 ± 0.03
C[C@H](O)[C@H](O)C(O)O | CCO.O=CC(O)O | 1.12 ± 0.01 | 4.16 ± 0.01